Loss of methanol, calculated (electronic energies, gas phase; closed-shell steps only; ±3 kJ/mol)

barrier in kJ/mol
COC(N)(Br)CBr>>CO.N=C(Br)CBr  285
CCC(=C=C(C)Br)OC>>C=C(Br)C#CCC.CO  307
COC(=C=CN)COC(N)=O>>CO.NC=C=C=COC(N)=O  348
BO/C=N/C(O)=C(\C)COC>>BO/C=N/C(=O)C(=C)C.CO  132
COC(=S)C[SiH2]O>>CO.[O-][SiH2]CC#[S+]  255
C=CP(C)C(=O)OC(C)OC>>C=COC(=O)P(C)C=C.CO  323
COC1(S)CC=CC1>>CO.S=C1CC=CC1  160
COC(N)(Br)CBr>>CO.N/C(Br)=C/Br  313
C#CC(=C)C(=C=C)C(C)OC>>C#CC(=C)/C(C#C)=C/C.CO  256
CO[C@]1(F)CCC[C@H](O)C1>>CO.OC1CCC=C(F)C1  340
CO[C@](C)(F)[C@H](N)CO>>C=C(F)C(N)CO.CO  322
C=C1C[C@H](S)CO[C@@]1(O)OC>>C=C1CC(S)COC1=O.CO  184